Partners for CCC(=O)OC(C)=O: lowest computed barriers found (electronic energies, gas phase; relative to separate molecules; products apart, ions in contact; closed-shell steps only)

barrier and reaction energy in kJ/mol
acetic acid → CCC(O)(OC(C)=O)OC(C)=O   40 ± 2   -21 ± 2
formic acid → CCC(O)(OC=O)OC(C)=O   58 ± 2   -21 ± 2
hydrazine → CCC(O)(NN)OC(C)=O   116 ± 3   -60 ± 3
phosphaethene → C/C=C(/OPC)OC(C)=O   118 ± 3   -64 ± 3
methylamine → CCC(=O)OC(C)(O)NC   127 ± 3   -48 ± 3
hydrogen sulfide → CCC(O)(S)OC(C)=O   163 ± 3   -25 ± 3
1-methoxybutadiene → C=CCC(OC)OC(=C)OC(=O)CC   179 ± 2   22 ± 2
imidazole → CCC(=O)O[C@@](C)(O)[C@@H]1C=NC=N1   188 ± 4   21 ± 4
trimethylamine → CC(=O)C[N+](C)(C)C.CC(=O)[O-]   285 ± 4   94 ± 4
ethanol → CC.CCOC(=O)OC(C)=O   332 ± 2   -20 ± 2